[4+2] cycloaddition: 6 computed examples (gas phase, no zero-point energy; relative to separate molecules; closed-shell steps only)

(reaction energy; kcal/mol)
C#CN=C=C=O.C=C1NC1(N)Cl | N[C@@]1(Cl)N[C@]12CC=C=NC2=C=O | -63.5 ± 0.9
C=CC(C)F.O=NC1=NNN1 | C[C@@H](F)[C@H]1CON=C2NNN21 | -36.8 ± 2.1
CC#CC=C=N.N=C(Cl)OCBr | CC1=C=CC(=N)C(Cl)(OCBr)N1 | -9.4 ± 0.9
C=CC(C)F.O=NC1=NNN1 | C[C@@H](F)[C@@H]1CN2NNC2=NO1 | -37.6 ± 2.1
FC1(Cl)NC1=S.O=C=CC1=NN1 | O=C1C=C2NN2[C@@]2(N[C@]2(F)Cl)S1 | -37.2 ± 0.8
C=C(N)C1NS1.C=C1C=C(S)O1 | N[C@@]1([C@@H]2NS2)CCC2=C[C@@]1(S)O2 | -3.2 ± 0.8